Lowest calculated barriers found (gas phase, no zero-point energy; relative to separate molecules; products apart, ions in contact)

reaction, barrier, reaction energy (eV)
CC1=C(N=O)CN(N)CC1>>C=C1CCN(N)C/C1=N/O  1.12 ± 0.03  -0.32 ± 0.03
CC1=C(N=O)CN(N)CC1>>NN1CCC2CON=C2C1  2.72 ± 0.03  -0.75 ± 0.03
CC1=C(N=O)CN(N)CC1>>CC1=C(N=O)[CH-]N([NH3+])CC1  2.98 ± 0.03  2.93 ± 0.03
CC1=C(N=O)CN(N)CC1>>C[C@@]12C[C@@H]1N(N)C/C2=N\O  3.53 ± 0.09  -0.05 ± 0.03
B/C=C(\C)SC.CC1C=C(Cl)C1>>CS/C(C)=C/B[C@]1(Cl)C[C@@H](C)C1  0.20 ± 0.04  -1.64 ± 0.04
B/C=C(\C)SC.CC1C=C(Cl)C1>>B[C@@H]([C@H]1C(Cl)=C[C@H]1C)[C@@H](C)SC  1.51 ± 0.04  -0.57 ± 0.04
CSC1(Br)CC1>>Br.CSC1=CC1  2.05 ± 0.02  1.78 ± 0.02
CSC1(Br)CC1>>C=C(CBr)SC  2.35 ± 0.09  -0.37 ± 0.02
CSC1(Br)CC1>>C/C=C(/Br)SC  2.78 ± 0.02  -0.35 ± 0.02
CSC1(Br)CC1>>C=[S+][C-](Br)CC  3.43 ± 0.09  1.07 ± 0.02
CSC1(Br)CC1>>CS[C@@H]1C[C@@H]1Br  3.68 ± 0.03  0.09 ± 0.02
CSC1(Br)CC1>>BrC1=CC1.CS  3.76 ± 0.02  2.23 ± 0.02
[O-]/C=C1\NN=C1[S+]=C=NCO>>N#CC(=N)C=O.OCN=C=S  1.18 ± 0.04  -3.35 ± 0.03
CON(C(C)=N)C(N)Cl>>CON(C=N)C(C)=N.Cl  0.72 ± 0.03  0.53 ± 0.03
CON(C(C)=N)C(N)Cl>>C/C(N)=N\C(N)Cl.C=O  1.90 ± 0.03  -1.10 ± 0.03
CON(C(C)=N)C(N)Cl>>CO/N=C(/C)N.N=CCl  1.92 ± 0.03  0.32 ± 0.03
CON(C(C)=N)C(N)Cl>>CC#N.CONC(N)Cl  2.70 ± 0.03  0.38 ± 0.03
CON(C(C)=N)C(N)Cl>>CC(=N)/N=C(\N)Cl.CO  2.92 ± 0.03  -1.30 ± 0.03
CON(C(C)=N)C(N)Cl>>C=C(N)N(C=[NH2+])OC.[Cl-]  3.06 ± 0.03  0.33 ± 0.03
C=C(O)C(=S)Cl.O=C=C1N=C[C]N1>>C=C(O)[C@@]1(Cl)S[C@]12C=NC(=C=O)N2  0.05 ± 0.04  -1.61 ± 0.04